Calculated reaction path (gas phase, electronic energies; machine-learned potential, ±0.3 kcal/mol)

N=CO.[Cl-] → C#N.O.[Cl-] (loss of water)

Start (Å)
C -0.7 0.3 -0.5
N 0.1 1.3 -0.3
O -0.7 -0.9 -0.1
H -1.6 0.5 -1.1
H 0.9 0.9 0.2
H 0.1 -1.1 0.4
Cl 1.8 -1.2 1.5

Saddle point (Å), 61.3 kcal/mol above the start
C -0.5 0.8 -0.5
N 0.2 1.6 0.2
O -1.1 -0.5 0.1
H -0.8 0.7 -1.5
H 1.0 -0.8 0.3
H -1.0 -0.3 1.1
Cl 2.0 -1.5 0.5

Product (Å), 4.3 kcal/mol from the start
C -0.2 2.1 -0.3
N -0.1 3.2 -0.4
O -0.5 -0.8 0.2
H -0.2 1.0 -0.1
H 0.2 -1.5 -0.1
H -0.8 -1.1 1.0
Cl 1.4 -3.1 -0.2

Bond lengths, start to saddle to product (Å; atoms in order): C1–O3 1.34, 1.53, 2.90; N2–H5 1.02, 2.51, 4.73; O3–H5 2.45, 2.11, 1.00